Easiest reactions found, calculated (gas phase, electronic energies; relative to separate molecules; products apart, ions in contact; closed-shell steps only; machine-learned potential)

**CC(C)([OH2+])C(=O)O**
* CC(C)(O)C(O)=[OH+], Ea = 0.03 ± 0.01 eV   ΔE -0.24 ± 0.01 eV
* CC(C)(O)C(=O)[OH2+], Ea = 0.76 ± 0.01 eV   ΔE 0.68 ± 0.01 eV
* CC(C)(O)C#[O+].O, Ea = 1.76 ± 0.01 eV   ΔE 0.72 ± 0.01 eV

**C=NC(O)(S)C=C=O**
* C=[NH+]C(O)([S-])C=C=O, Ea = 1.31 ± 0.02 eV   ΔE 0.70 ± 0.02 eV
* C=NC(=O)C=C=O.S, Ea = 1.40 ± 0.02 eV   ΔE -0.18 ± 0.02 eV
* C=NC(=S)C=C=O.O, Ea = 1.70 ± 0.02 eV   ΔE -0.03 ± 0.02 eV
* C=NC(=O)CC(O)=S, Ea = 1.74 ± 0.02 eV   ΔE -1.02 ± 0.02 eV
* C#N.O=C/C=C(\O)S, Ea = 2.11 ± 0.03 eV   ΔE -0.51 ± 0.02 eV
* C=C=O.C=NC(=O)S, Ea = 2.27 ± 0.03 eV   ΔE 0.09 ± 0.02 eV

**CC1(S)C=C1S.Cc1o[nH]soc1F**
* C=C1ONSO[C@]1(F)[C@H]1[C@H](S)[C@@]1(C)S, Ea = 1.30 ± 0.04 eV   ΔE -1.93 ± 0.04 eV

**CC(C)([OH2+])C1CC1**
* CC[CH+]C(C)(C)O, Ea = 2.36 ± 0.01 eV   ΔE 0.31 ± 0.01 eV
* C.CC(=[OH+])C1CC1, Ea = 2.45 ± 0.01 eV   ΔE -0.05 ± 0.01 eV

**CN(N)C(Cl)CCOCCO**
* CN([NH3+])[C-](Cl)CCOCCO, Ea = 3.21 ± 0.03 eV   ΔE 3.17 ± 0.03 eV
* CN(N)C(CCl)COCCO, Ea = 3.28 ± 0.03 eV   ΔE 0.44 ± 0.03 eV
* C=COCCC(Cl)N(C)N.O, Ea = 3.40 ± 0.03 eV   ΔE 0.39 ± 0.03 eV
* C=NC(Cl)CCOCCO.N, Ea = 3.46 ± 0.09 eV   ΔE -0.05 ± 0.03 eV

**CC1=CCN2[C@H](C)[C@@]12Br**
* CC1=CCN=C1C(C)Br, Ea = 1.77 ± 0.03 eV   ΔE -1.02 ± 0.03 eV
* CC1=C(Br)C(C)N=CC1, Ea = 1.93 ± 0.03 eV   ΔE -0.80 ± 0.03 eV
* CC1=C(Br)C(C)NC=C1, Ea = 2.18 ± 0.03 eV   ΔE -0.78 ± 0.03 eV
* CC1=NCCC(C)=C1Br, Ea = 2.57 ± 0.03 eV   ΔE -0.89 ± 0.03 eV
* C=C/C(C)=C(Br)\N=C\C, Ea = 2.73 ± 0.03 eV   ΔE 0.10 ± 0.03 eV